Isomers, calculated energies in eV (electronic energies, gas phase; best shapes found; from a machine-learned potential)

| isomer | energy |
|---|---|
| NS(=O)(=O)CO | 0.00 |
| N=S(=O)(O)CO | 1.13 ± 0.02 |
| NS(=O)(O)=CO | 2.39 ± 0.02 |

---

| isomer | energy |
|---|---|
| N=COC(CCO)C(=N)CBr | 0.00 |
| OCCC1OCNN=C1CBr | 0.66 ± 0.03 |
| BrC[C@]12NNCO[C@H]1CCO2 | 0.72 ± 0.03 |

---

| isomer | energy |
|---|---|
| CC1(Br)CCCC(CS)=N1 | 0.00 |
| CC1=CCCC(C)(Br)N1S | 0.50 ± 0.03 |
| C=C1CCCC(C)(Br)N1S | 0.60 ± 0.03 |
| C/C(Br)=C/CC/C(C)=N/S | 1.08 ± 0.03 |
| C/C(Br)=C\CC/C(C)=N/S | 1.15 ± 0.03 |
| C=C(Br)CCC/C(C)=N/S | 1.23 ± 0.03 |
| C=C(Br)CCCC(=C)NS | 1.64 ± 0.03 |

---

| isomer | energy |
|---|---|
| C#CC[SiH2]O | 0.00 |
| OC=C=C[SiH3] | 1.82 ± 0.02 |
| C#CC(O)[SiH3] | 2.16 ± 0.02 |
| C=C1OC1[SiH3] | 2.22 ± 0.02 |